Calculated reactions, lowest barriers found (gas phase, electronic energies; products apart; ±0.6 kcal/mol)

{"reactant": "O=CCNC(=O)CCCl", "reactions_kcal_mol": [{"product": "OC1CN=C(CCCl)O1", "reaction_energy": 5.7, "barrier": 47.6}, {"product": "O=CC/N=C(/O)CCCl", "reaction_energy": 15.0, "barrier": 50.4, "type": "[1,3] hydrogen shift"}, {"product": "O=C(CCCl)N/C=C/O", "reaction_energy": 10.0, "barrier": 70.2, "type": "[1,3] hydrogen shift"}, {"product": "CCCl.O=C=NCC=O", "reaction_energy": 19.1, "barrier": 90.0}]}

{"reactant": "C=CCCC(=O)NC", "reactions_kcal_mol": [{"product": "C=CCC/C(O)=N\\C", "reaction_energy": 14.2, "barrier": 46.0, "type": "[1,3] hydrogen shift"}, {"product": "C=CC/C=C(/O)NC", "reaction_energy": 25.9, "barrier": 64.5, "type": "[1,3] hydrogen shift"}, {"product": "C/N=C1/CCCCO1", "reaction_energy": 6.3, "barrier": 69.8}, {"product": "CN1CCCCC1=O", "reaction_energy": -15.5, "barrier": 70.8}, {"product": "CC1CCC(=O)N1C", "reaction_energy": -18.7, "barrier": 70.9}, {"product": "C=C.C=CC(=O)NC", "reaction_energy": 25.7, "barrier": 73.3, "type": "loss of ethylene"}, {"product": "CNC1=CCC(C)O1", "reaction_energy": 11.1, "barrier": 77.2}, {"product": "C=CCC.CN=C=O", "reaction_energy": 18.4, "barrier": 89.1}]}